Isomers by computed energy, kJ/mol (electronic energies, gas phase; best shapes found; machine-learned potential, ±3 kJ/mol)

| isomer | energy |
|---|---|
| CC1=C(N)C(N)=NC1(C)C | 0 |
| CC1=C(C)C(C)(N)C(N)=N1 | 21 |
| CC1=NC(N)=C(N)C1(C)C | 46 |
| C[C@@]12C[C@]1(C)N=C(N)[C@H]2N | 81 |